Calculated reactions, lowest barriers found (gas phase, electronic energies)

Reactant: CC/C=C(/Cl)C1=C[SiH2]1
Product: C/C=C\C(Cl)=C1/C[SiH2]1
Barrier: 173 ± 2 kJ/mol
Reaction energy: 16 ± 2 kJ/mol

Reactant: CC/C=C(/Cl)C1=C[SiH2]1
Product: C/C=C\C(Cl)=C=C[SiH3]
Barrier: 196 ± 2 kJ/mol
Reaction energy: 5 ± 2 kJ/mol

Reactant: CC/C=C(/Cl)C1=C[SiH2]1
Product: Cl/C(=C1/C[SiH2]1)C1CC1
Barrier: 275 ± 9 kJ/mol
Reaction energy: 51 ± 2 kJ/mol

Reactant: CC/C=C(/Cl)C1=C[SiH2]1
Product: C=C/C(Cl)=C1/[SiH2]C1C
Barrier: 300 ± 2 kJ/mol
Reaction energy: 14 ± 2 kJ/mol